Isomers by computed energy, kcal/mol (electronic energies, gas phase; best shapes found; ±0.7 kcal/mol)

| isomer | energy |
|---|---|
| CC1ON=CN1C | 0 |
| CC1ON[C]N1C | 25 |
| CC1=[N+](C)[CH-]NO1 | 53 |

---

| isomer | energy |
|---|---|
| CBN(C)C(C)N(C)C | 0 |
| C[BH-](C)NC(C)=[N+](C)C | 6 |
| C[BH-](C)N(C)C=[N+](C)C | 18 |
| C[BH-](C)[NH+]1CC1N(C)C | 33 |
| C[BH-](C)N1CC1[NH+](C)C | 58 |

---

| isomer | energy |
|---|---|
| CC1=C(C)C(S)CC(=O)CC1 | 0 |
| C=C(CCC(C)=O)/C(C)=C/S | 12 |
| C=C1CCC(C)(/C(C)=C/S)O1 | 12 |
| C=C(O)CCC(=C)/C(C)=C/S | 22 |
| C#CCCC(C)(O)/C(C)=C/S | 42 |
| C#COC(C)(CC)/C(C)=C/S | 56 |

---

| isomer | energy |
|---|---|
| CCC(=O)OCC=S | 0 |
| CCC(=O)C(S)C=O | 2 |
| CCC(=O)C(=S)CO | 8 |
| CC[C@@]1(O)S[C@H]1C=O | 10 |
| C/C=C(/O)C(=S)CO | 15 |
| C/C=C(\O)C(=S)CO | 15 |
| CC[C@@]1(O)O[C@@H]2S[C@@H]21 | 23 |
| CCC1(O)OCC1=S | 23 |
| CC[C@@]12CO[C@]1(O)S2 | 31 |
| CC[C@@]12OC[C@]1(S)O2 | 45 |

---

| isomer | energy |
|---|---|
| CC1(C)[C@H](N)NO[C@@H]1Br | 0 |
| C[C@@H]1ON[C@@H](N)[C@@]1(C)Br | 0 |
| C[C@H](Br)[C@H](C)ONC=N | 10 |
| C[C@H](ON)[C@](C)(Br)C=N | 13 |
| C=C[C@](C)(Br)[C@H](N)NO | 13 |

---

| isomer | energy |
|---|---|
| C[C@@H](N)CC#C[Si@@H](C)N(C)C | 0 |
| C[C@H](C#C[Si@@H](C)N(C)C)CN | 3 |
| C[C@@H](N)[C@@H]1C=C1[Si@@H](C)N(C)C | 25 |

---

| isomer | energy |
|---|---|
| CC1=CN([SiH3])CO1 | 0 |
| C=C1CN([SiH3])CO1 | 2 |
| C=C=CN([SiH3])CO | 22 |
| C=C[CH-][N+](=[SiH2])CO | 35 |
| C=C[CH-]/[N+]([SiH3])=C\O | 40 |

---

| isomer | energy |
|---|---|
| C=C1CC(O)OCSN1C | 0 |
| C/C(=C\C=O)N(C)SCO | 2 |
| C=C(CC=O)N(C)SCO | 8 |
| C=C(/C=C/O)N(C)SCO | 17 |
| CN(SCO)C1=CC(O)C1 | 20 |

---

| isomer | energy |
|---|---|
| CC1=CCC=C(CN)C1C | 0 |
| C/N=C1\CCC=C(C)C1C | 1 |
| CC1=CCC[C@@]2(CN2)[C@@H]1C | 10 |
| C=C/C(C)=C(/C)C1(C)CN1 | 30 |
| [CH2-]/[NH+]=C1/CCC=C(C)C1C | 33 |
| [CH2-]/[NH+]=C1\CCC=C(C)C1C | 35 |
| CC/C=C(/C)C(C)C1=NC1 | 38 |
| C[C@H]1[C@]23CCC[C@@]1(C)N2C3 | 41 |

---

| isomer | energy |
|---|---|
| N#CC1=CC2C(=S)N2C1=O | 0 |
| N#CC1=C=CC(=S)NC1=O | 9 |
| N#CC1=C=CC(S)=NC1=O | 24 |